Computed reactions, easiest found (electronic energies, gas phase; relative to separate molecules; closed-shell steps only; from a machine-learned potential, ±0.8 kcal/mol)

{
  "reactant": "C=CSC(N)O.FC1CNN1",
  "reactions_kcal_mol": [
    {
      "product": "N[C@@H](O)SCCN1NC[C@H]1F",
      "reaction_energy": -22,
      "barrier": 48,
      "type": "addition"
    }
  ]
}